Calculated reaction energies (gas phase, electronic energies; relative to the pair in contact; products in contact)

reaction, reaction energy (kcal/mol)
COC(=O)OCOC(F)(F)F.[Br-]>>CBr.O=C([O-])OCOC(F)(F)F,1.4 ± 0.9
COC(=O)OCOC(F)(F)F.[Br-]>>COC(=O)OCBr.[O-]C(F)(F)F,4.3 ± 0.9
COC(=O)OCOC(F)(F)F.[Br-]>>COC(=O)[O-].FC(F)(F)OCBr,12.5 ± 0.9
COC(=O)OC.[BH4-]>>B.C.COC(=O)[O-],-7.4 ± 0.5
COC(=O)OC.[BH4-]>>[BH3-]OC(OC)OC,-13.5 ± 0.5
COC(=O)OC.[BH4-]>>CO.[BH3-]C(=O)OC,-17.6 ± 0.5
COC(=O)OC.[BH4-]>>[BH3-]C(O)(OC)OC,0.8 ± 0.5
COC(=O)OC.[BH4-]>>COC1(OC)[BH2-]O1.[H][H],18.7 ± 0.5
CC#[O+].COC(=O)OCc1ccc(Cl)cc1>>COC(=O)OC[C@@]12C=C[C@@](Cl)(C=C1)C(C)=[O+]2,15.9 ± 1.2
COC(=O)OCN.C[O-]>>C=N.CO.COC(=O)[O-],-29.5 ± 0.6
COC(=O)OCN.C[O-]>>COC.NCOC(=O)[O-],-30.0 ± 0.6
COC(=O)OCC(F)(F)F.[Br-]>>CBr.O=C([O-])OCC(F)(F)F,3.6 ± 0.8
COC(=O)OCC(F)(F)F.[Br-]>>COC(=O)[O-].FC(F)(F)CBr,9.0 ± 0.8
COC(=O)OCC(F)(F)F.[Br-]>>COC(=O)OCBr.F[C-](F)F,65.1 ± 0.8
COC(=O)OCC(F)(F)F.[C-]#N>>COC([O-])(C#N)OCC(F)(F)F,1.4 ± 0.8
COC(=O)OCC(F)(F)F.[C-]#N>>COC(=O)OC=C(F)F.F.[C-]#N,15.5 ± 0.8
COC(=O)OCC(F)(F)F.[C-]#N>>CC#N.O=C([O-])OCC(F)(F)F,-38.6 ± 0.8
COC(=O)OCC(F)(F)F.[C-]#N>>COC(=O)[O-].N#CCC(F)(F)F,-31.9 ± 0.8
CC(=O)[O-].COC(=O)OCC(F)(F)F>>COC(C)=O.O=C([O-])OCC(F)(F)F,-17.5 ± 1.0
CC(=O)[O-].COC(=O)OCC(F)(F)F>>C=C([O-])OC(O)(OC)OCC(F)(F)F,25.8 ± 1.0
CC(=O)[O-].COC(=O)OCC(F)(F)F>>CC(=O)OCC(F)(F)F.COC(=O)[O-],-14.4 ± 1.0
CC(=O)[O-].COC(=O)OCC(F)(F)F>>COC(=O)OCOC(C)=O.F[C-](F)F,43.1 ± 1.0
COC(=O)OCC=O.O=[N+]=O>>COC(=O)/[O+]=C\C=O.O=[NH+][O-],15.4 ± 0.8
COC(=O)OC.[Br-]>>CBr.COC(=O)[O-],10.8 ± 0.6
COC(=O)OC.[Br-]>>COC(=O)CO.[Br-],-3.0 ± 0.5
COC(=O)OC.[Br-]>>C=O.CO[C]O.[Br-],49.4 ± 0.5
COC(=O)OCC1CO1.C[S-]>>COC(=O)OCC([O-])CSC,-16.9 ± 0.8
COC(=O)OCC1CO1.C[S-]>>CSC.O=C([O-])OCC1CO1,-24.1 ± 0.8
COC(=O)OCC1CO1.C[S-]>>COC(=O)OCC(C[O-])SC,-10.3 ± 0.8
COC(=O)OCC1CO1.C[S-]>>[CH2-]OC(COC(=O)OC)SC,33.7 ± 0.8
COC(=O)OCC1CO1.C[S-]>>C=CCOC(=O)OC.CS[O-],2.3 ± 0.8
COC(=O)OCC1CO1.C[S-]>>COC(=O)OC/C=C\[O-].CS,-23.5 ± 0.8
COC(=O)OCC1CO1.C[S-]>>COC(=O)OC/C=C/[O-].CS,-23.0 ± 0.8
COC(=O)OCC1CO1.C[S-]>>C=COCSC.COC(=O)[O-],-28.3 ± 0.8
COC(=O)OC.O=P([O-])(O)O>>COC(O)(OC)OP(=O)([O-])O,6.8 ± 0.8
COC(=O)OC.O=P([O-])(O)O>>COC(=O)CO.O=P([O-])(O)O,-1.4 ± 0.8
COC(=O)OCF.[BH4-]>>B.C.O=C([O-])OCF,-12.9 ± 0.6
COC(=O)OCF.[BH4-]>>COC=O.[BH3-]OCF,-24.7 ± 0.6